Partners for C#CCCO: lowest calculated barriers found (electronic energies, gas phase; relative to separate molecules)

| partner | products | barrier (eV) | reaction energy (eV) |
|---|---|---|---|
| hydrogen fluoride | C=C(F)CCO | 1.85 ± 0.02 | -1.17 ± 0.02 |
| phosphine | C=C(P)CCO | 2.18 ± 0.02 | -1.57 ± 0.02 |
| water | C=C(O)CCO | 2.29 ± 0.01 | -1.33 ± 0.01 |
| 2-methoxybutadiene | COC1=CCC=C(CCO)C1 | 1.27 ± 0.02 | -2.57 ± 0.02 |
| phosphaethene | CPC=C=CCO | 0.71 ± 0.02 | -1.32 ± 0.02 |
| methanol | C=C(CCO)OC | 2.02 ± 0.01 | -1.46 ± 0.01 |
| diazomethane | OCCC1=CCN=N1 | 0.67 ± 0.02 | -2.37 ± 0.02 |
| formic acid | C=C(CCO)OC=O | 1.38 ± 0.02 | -1.09 ± 0.01 |